Computed barriers and reaction energies (electronic energies, gas phase; closed-shell steps only; ±3 kJ/mol)

CO[CH2:1][O:2]/N=C(/C)[C:3]#[C:4]F>>CO[CH2:1][c:3]1c(C)n[o:2][c:4]1F
broken C1–O2; formed C1–C3, O2–C4
activation energy 192 kJ/mol, reaction energy -261 kJ/mol

c1csc(-c2c[c:1](C[CH:3]=[CH2:4])[nH:2]n2)c1>>C1=C(c2cccs2)N=[N:2][C@:1]12C[C@H:3]2[CH3:4]
broken N2–H5; formed C1–C3, C4–H5
activation energy 255 kJ/mol, reaction energy +112 kJ/mol